Computed reactions, easiest found (electronic energies, gas phase; closed-shell steps only; from a machine-learned potential, ±0.5 kcal/mol)

Reactant: C=C(C)C1CCCOC1
Product: C=CCOCC=C(C)C
Barrier: 63 kcal/mol
Reaction energy: 22 kcal/mol

Reactant: C=C(C)C1CCCOC1
Product: C=CCC(CO)C(=C)C
Barrier: 82 kcal/mol
Reaction energy: 13 kcal/mol

Reactant: C=C(C)C1CCCOC1
Product: CC1(C)[C@@H]2CC[C@H]1OC2
Barrier: 94 kcal/mol
Reaction energy: -9 kcal/mol